Loss of water, calculated barrier and reaction energy (gas phase, electronic energies; products apart; closed-shell steps only; machine-learned potential)

(barrier, reaction energy; kcal/mol)
NC#CBN(O)CBr → NC#CB/N=C\Br.O: 71.0 ± 0.6, -17.6 ± 0.6
O=C(O[SiH3])C(Cl)CCO → C=CC(Cl)C(=O)O[SiH3].O: 64.0 ± 0.6, 14.5 ± 0.6
ON(CS)C1OCCO1 → O.S/C=N\C1OCCO1: 63.7 ± 0.6, -23.6 ± 0.6
C[C@]1(F)CS[C@]1(N)O → CC1(F)CSC1=N.O: 59.0 ± 0.6, 11.7 ± 0.6
C[C@H]1CC[C@H]([C@](C)(O)F)C1=O → C=C(F)[C@H]1CC[C@H](C)C1=O.O: 77.5 ± 0.8, 25.3 ± 0.8
OCC(F)F → C=C(F)F.O: 86.5 ± 0.4, 16.3 ± 0.3